Computed reactions and their energies (gas phase, electronic energies; ±1.1 kcal/mol)

Reactant: C=C[C@H](C[C@H](C=C)OC(F)(F)F)[C@H]1CO1
Product: FC(F)(F)OC1=CCCC[C@@H]([C@H]2CO2)C1
Reaction energy: -20.1 kcal/mol

Reactant: C=C[C@H](C[C@H](C=C)OC(F)(F)F)[C@H]1CO1
Product: C=C/C(=C/CO)CC(C=C)OC(F)(F)F
Reaction energy: -16.4 kcal/mol

Reactant: C=C[C@H](C[C@H](C=C)OC(F)(F)F)[C@H]1CO1
Product: C=C[C@@H](CC=O)C[C@H](C=C)OC(F)(F)F
Reaction energy: -22.8 kcal/mol